Calculated relative energies of isomers, kJ/mol (gas phase, no zero-point energy; best shapes found; ±3 kJ/mol)

| isomer | energy |
|---|---|
| C/C=C(\Br)C1=CC=CC1 | 0 |
| C/C=C(\Br)C1=CCC=C1 | 5 |
| C=C/C(Br)=C1/C=CCC1 | 8 |